Lowest calculated barriers found (electronic energies, gas phase; products apart)

Start: C=C=C(Br)N(C)OC

| product | reaction energy (kJ/mol) | barrier (kJ/mol) | kind |
|---|---|---|---|
| C=C/C(Br)=N\C.C=O | -170 ± 2 | 125 ± 3 | loss of formaldehyde |
| C=C(OC)/C(Br)=N\C | -222 ± 2 | 180 ± 9 | [1,3] shift of a group |